Calculated reaction energies (electronic energies, gas phase; products apart; ±0.3 kcal/mol)

# C/C=C\COC=O
1. C=CC(C)OC=O; reaction energy -1.4 kcal/mol
2. C=CCC.O=C=O; reaction energy -18.6 kcal/mol